Isomers by computed energy, kcal/mol (gas phase, no zero-point energy; best shapes found; from a machine-learned potential, ±0.6 kcal/mol)

CC1=NCC(O)C=C1 < CC1=NCC=CC1O < C=C1C=CCCN1O < CC1=CC=CCN1O < CC1C=CC=CN1O < C[C@@]12C=CC[C@@H]1N2O < CC1=[N+](O)[CH-]C=CC1
0.0, 1.7, 35.2, 35.7, 36.7, 48.6, 59.6

F[C@@H]1CN2CC[C@H]1C2 < C=C1CCNCC1F < FCC1=CCNCC1 < C=CC(=C)C(F)CN < C=NCC(F)C(=C)C < C=NCCC(=C)CF < C=C1[CH-]C[NH2+]CC1F
0.0, 1.2, 3.7, 14.0, 17.7, 21.1, 63.2

N#C/C(N)=N\NC(N)=O < N=c1[nH]nc(N)c(=N)o1 < N#C/C(N)=N\NC(=N)O < N=C=N/N=C(/N)C(=N)O < N#CN/N=C(/N)C(=N)O < N=c1[nH][nH]c(=N)c(=N)o1 < N#COC(=N)/C(N)=N\N
0.0, 6.7, 11.7, 21.6, 22.2, 30.3, 39.2

C=C(O)[C@@H]1N[C@@H](F)S1 < C=C(O)/C=[NH+]/C(F)[S-] < C=C(O)/C=[NH+]\C(F)[S-] < C=C(O)C([S-])/[NH+]=C\F
0.0, 18.6, 23.4, 25.4